Calculated reactions, lowest barriers found (gas phase, no zero-point energy; products apart; ±0.8 kcal/mol)

reaction, barrier, reaction energy (kcal/mol)
C=C1CCC[C@]2(Cl)C[C@@]12CN -> C=N.CC1=C2CC2(Cl)CCC1 | 50.4 | 7.9
O=P(O)(O)OP(=O)(O)OCCO -> O=P([O-])(OCCO)O[P+](O)(O)O | 10.9 | 10.2
O=P(O)(O)OP(=O)(O)OCCO -> O=P(O)(O)OP1(O)(O)OCCO1 | 28.2 | 8.4
O=P(O)(O)OP(=O)(O)OCCO -> C=CO.O=P(O)(O)OP(=O)(O)O | 44.1 | 10.6
O=P(O)(O)OP(=O)(O)OCCO -> O=P(O)(O)OP1(O)(O)OCC1O | 78.1 | 32.2
C#C[C@@]1([SiH2]S)[C@@H](C)C[C@H]1N -> C=C=C([SiH2]S)C(C)CC=N | 28.9 | -9.2
C#C[C@@]1([SiH2]S)[C@@H](C)C[C@H]1N -> C#CC(C=N)([SiH2]S)C(C)C | 90.7 | -4.2